Computed reactions, easiest found (electronic energies, gas phase; products apart; from a machine-learned potential, ±0.9 kcal/mol)

From O=C(CF)O/N=C/c1ccco1

| product | reaction energy (kcal/mol) | barrier (kcal/mol) | kind |
|---|---|---|---|
| N#Cc1ccco1.O=C(O)CF | -30.7 | 52.9 |  |
| O=C(CF)ON=C=C1C=CCO1 | 36.4 | 99.8 | [1,5] hydrogen shift |